Substituent effects on [R]NC(=O)NC(=O)O ([1,3] hydrogen shift), calculated (gas phase, no zero-point energy; closed-shell steps only; lowest routes found; ±3 kJ/mol)

R = fluoro: O=C(O)NC(=O)NF → O=C(O)/N=C(/O)NF

| R | barrier (kJ/mol) | reaction energy (kJ/mol) |
|---|---|---|
| trifluoromethyl | 168 | 42 |
| H | 178 | 54 |
| 4-pyridyl | 181 | 65 |
| cyclopropyl | 177 | 55 |
| dimethylamino | 182 | 59 |
| formyl | 181 | 55 |
| fluoro | 176 | 47 |
| acetoxy | 189 | 62 |